Easiest reactions found, calculated (gas phase, no zero-point energy; reactants and products apart; machine-learned potential)

# C=CN(C)C.O=CC1CC1

| product | barrier (kcal/mol) | reaction energy (kcal/mol) | kind |
|---|---|---|---|
| CC(OC=C1CC1)N(C)C | 38.4 ± 0.7 | 6.1 ± 0.7 | addition |
| C=CCC(CC=O)N(C)C | 67.4 ± 0.7 | -20.4 ± 0.7 |  |

# O=C(O)OCBr

| product | barrier (kcal/mol) | reaction energy (kcal/mol) | kind |
|---|---|---|---|
| Br.C=O.O=C=O | 37.0 ± 0.4 | 12.4 ± 0.5 |  |
| O=C=O.OCBr | 42.5 ± 0.4 | -3.9 ± 0.4 | loss of carbon dioxide |
| C=O.O=C(O)Br | 56.3 ± 0.4 | 25.9 ± 0.4 | loss of formaldehyde |
| OC1(O)OC1Br | 80.8 ± 0.4 | 34.5 ± 0.4 |  |

# F.O=CC(=O)O

| product | barrier (kcal/mol) | reaction energy (kcal/mol) | kind |
|---|---|---|---|
| OC1(O)OC1F | 31.5 ± 0.4 | 19.6 ± 0.4 |  |
| O=CC(O)(O)F | 34.9 ± 0.4 | -1.8 ± 0.4 | addition |
| O[C@H]1O[C@@]1(O)F | 35.7 ± 0.5 | 18.8 ± 0.4 |  |
| O=C(O)C(O)F | 39.0 ± 0.4 | -13.1 ± 0.4 | addition |

# c1ccoc1.c1coc(-c2ccco2)c1

| product | barrier (kcal/mol) | reaction energy (kcal/mol) | kind |
|---|---|---|---|
| C1=C[C@H]2[C@@H](O1)[C@@H]1C=C[C@@]2(c2ccco2)O1 | 31.3 ± 0.7 | 4.1 ± 0.6 | [4+2] cycloaddition |
| C1=CC(c2ccc(-c3ccco3)o2)OC1 | 52.2 ± 0.6 | -5.3 ± 0.6 | addition |
| C1=CC(c2ccoc2-c2ccco2)OC1 | 55.1 ± 0.6 | -4.0 ± 0.6 | addition |
| C1=CO/C(=C2\OC=CC2c2ccoc2)C1 | 66.5 ± 0.6 | 12.3 ± 0.6 | addition |
| C1=COC(c2coc(-c3ccco3)c2)C1 | 99.6 ± 0.6 | -7.2 ± 0.6 | addition |

# CC(=O)/N=C1/CC1Br

| product | barrier (kcal/mol) | reaction energy (kcal/mol) | kind |
|---|---|---|---|
| C=C1N=C(C)OC1Br | 27.1 ± 0.6 | -30.4 ± 0.6 | [1,5] shift of a group |
| C/C(O)=N/C1=C(Br)C1 | 42.3 ± 0.6 | 15.8 ± 0.6 | [1,5] hydrogen shift |
| CC(=O)C(Br)CC#N | 51.7 ± 0.6 | -37.3 ± 0.6 |  |
| C=C(O)/N=C1/CC1Br | 70.4 ± 0.6 | 15.5 ± 0.6 | [1,3] hydrogen shift |

# CC(N)/N=C\C(=C/Cl)CN

| product | barrier (kcal/mol) | reaction energy (kcal/mol) | kind |
|---|---|---|---|
| CC1N=CC(CN)=CN1.Cl | 31.0 ± 0.7 | -9.6 ± 0.7 | loss of hydrogen chloride |
| C/C(N)=N\C=C(\CN)CCl | 38.7 ± 0.7 | -19.9 ± 0.7 | [1,5] hydrogen shift |
| C/C(N)=N\[C@H]1[C@@H](Cl)[C@@H]1CN | 49.8 ± 2.1 | -5.7 ± 0.7 |  |
| C[C@H](N)N[C@H]1NC/C1=C/Cl | 68.2 ± 0.7 | 9.1 ± 0.7 |  |
| C=C/N=C\C(=C/Cl)CN.N | 74.6 ± 0.7 | 16.4 ± 0.7 | loss of ammonia |

# C=CO.O=CBr

| product | barrier (kcal/mol) | reaction energy (kcal/mol) | kind |
|---|---|---|---|
| O=CCC(O)Br | 15.0 ± 0.4 | -22.1 ± 0.4 | addition |
| Br.C=COC=O | 20.6 ± 0.5 | -5.7 ± 0.5 |  |
| O[C@H]1C[C@H](Br)O1 | 37.1 ± 0.4 | -8.6 ± 0.4 | [2+2] cycloaddition |
| O=CC(O)CBr | 37.2 ± 0.4 | -19.4 ± 0.4 |  |
| C=COC(O)Br | 40.7 ± 0.4 | -6.7 ± 0.4 | addition |

# C=O.F

| product | barrier (kcal/mol) | reaction energy (kcal/mol) | kind |
|---|---|---|---|
| OCF | 35.1 ± 0.2 | -11.0 ± 0.2 | addition |
| O=CF.[H][H] | 63.7 ± 0.2 | 3.0 ± 0.2 |  |

# C1=CCC=C1.CC#CC=O

| product | barrier (kcal/mol) | reaction energy (kcal/mol) | kind |
|---|---|---|---|
| CC1=C(C=O)[C@H]2C=C[C@@H]1C2 | 17.8 ± 0.4 | -38.6 ± 0.4 | [4+2] cycloaddition |
| CC#CC(O)C1C=CC=C1 | 27.2 ± 0.4 | -15.0 ± 0.4 | addition |
| C/C=C(\C=O)C1C=CC=C1 | 33.1 ± 0.4 | -35.6 ± 0.4 | addition |
| CC1=C=CO[C@H]2CC=C[C@@H]12 | 34.4 ± 0.4 | 0.6 ± 0.4 | [4+2] cycloaddition |
| CC#CCOC1C=CC=C1 | 46.7 ± 0.5 | -0.3 ± 0.4 | addition |

# COCC=O.Cl

| product | barrier (kcal/mol) | reaction energy (kcal/mol) | kind |
|---|---|---|---|
| COCC(O)Cl | 23.9 ± 0.4 | -13.5 ± 0.4 | addition |
| CCl.O=CCO | 57.2 ± 0.5 | -6.7 ± 0.4 |  |
| COCC(=O)Cl.[H][H] | 58.6 ± 0.5 | 6.4 ± 0.4 |  |

# O=CC1CC1.S

| product | barrier (kcal/mol) | reaction energy (kcal/mol) | kind |
|---|---|---|---|
| OC(S)C1CC1 | 33.5 ± 0.4 | -8.9 ± 0.4 | addition |
| CCCC(=O)S | 59.5 ± 0.5 | -36.3 ± 0.4 |  |
| C1CC1.O=CS | 65.2 ± 0.4 | 2.0 ± 0.4 |  |
| O=CCCCS | 69.2 ± 0.4 | -24.6 ± 0.4 |  |

# NO.O=CC(F)F

| product | barrier (kcal/mol) | reaction energy (kcal/mol) | kind |
|---|---|---|---|
| ONC(O)C(F)F | 21.9 ± 0.5 | -20.8 ± 0.5 | addition |
| NOC(O)C(F)F | 32.1 ± 0.5 | -19.0 ± 0.5 | addition |
| FCF.O=C[NH2+][O-] | 52.8 ± 0.5 | 22.1 ± 0.5 |  |
| O[NH2+]C(O)[C-](F)F | 58.0 ± 0.5 | 44.6 ± 0.5 | addition |
| NOC(=O)C(F)F.[H][H] | 64.5 ± 0.5 | -0.8 ± 0.5 |  |